Isomers, calculated energies in kcal/mol (gas phase, electronic energies; best shapes found)

isomer,energy
CC(O)C=O,0.0
O=CCCO,2.1 ± 0.2
O/C=C\CO,9.6 ± 0.2
O/C=C/CO,11.8 ± 0.2
OC1CCO1,15.7 ± 0.2

isomer,energy
CC(=O)NC(C)=O,0.0
CC(=O)/N=C(\C)O,13.4 ± 0.5
CC(=N)OC(C)=O,15.6 ± 0.5
C=C(O)NC(C)=O,17.1 ± 0.5

isomer,energy
CC(C)C1=NOC1,0.0
C=C(N=O)C(C)C,1.6 ± 0.5
CC(C)C12CN1O2,22.9 ± 0.5

isomer,energy
CC=C=C(C)C(C)=S,0.0
CC#C/C(C)=C(\C)S,2.2 ± 0.6
C=C(S)C(C)=C=CC,6.5 ± 0.6

isomer,energy
C/C(N)=C(\CC=N)OCO,0.0
CC(=N)[C@]1(OCO)C[C@H]1N,6.2 ± 0.7
C=C(N)[C@]1(OCO)C[C@@H]1N,12.5 ± 0.7

isomer,energy
C=C(/C=C\F)C(N)NC=O,0.0
C=C1[C@H](N)N=C[C@@H](F)[C@@H]1O,2.7 ± 0.7
C=C(C=O)C(N)N/C=C\F,15.1 ± 0.7
C=C1[C@H](N)N[C@@H]2O[C@H]1[C@@H]2F,17.0 ± 0.7
C=C(C=N)[C@H]1O[C@@H](N)[C@H]1F,19.2 ± 0.7